Ring closure (ring of 4): 10 computed examples (electronic energies, gas phase; closed-shell steps only; from a machine-learned potential)

(barrier, reaction energy; eV)
C=CC(=C)C(=C)BC>>C=CC1=C(BC)CC1  1.72 ± 0.02  +0.14 ± 0.02
N=CC=C=O>>O=C1C=CN1  1.57 ± 0.02  +0.45 ± 0.02
Cl/C=C1\OC2COC1=CS2>>Cl[C@H]1C2=C3OC[C@@H](O2)S[C@H]31  1.23 ± 0.03  +0.15 ± 0.03
C=C/C(CO)=N\O[SiH3]>>OCC1=CCN1O[SiH3]  2.93 ± 0.02  +1.03 ± 0.02
C=NC(=C)C(C)N=O>>CC(N=O)C1=NCC1  1.65 ± 0.02  +0.08 ± 0.02
S[C@H]1C=CC2=CC=C[C@@H]21>>S[C@H]1[C@H]2C=C3C=C[C@H]2[C@@H]31  3.06 ± 0.03  +3.03 ± 0.03
NCC(/C=C/F)=C(\F)Cl>>NCC1=C[C@H](F)[C@]1(F)Cl  1.70 ± 0.03  +0.11 ± 0.03
CO/C=C(\F)C(C)=O>>COC1OC(C)=C1F  1.80 ± 0.02  +1.14 ± 0.02
Cl[C@H]1C=CC2=CC=C[C@@H]21>>Cl[C@H]1[C@H]2C=C3C=C[C@H]2[C@@H]31  3.01 ± 0.03  +2.98 ± 0.03
C=C=CC(=C)C(=O)Cl>>C=C1C=C(C(=O)Cl)C1  1.51 ± 0.02  -0.25 ± 0.02